Isomers by computed energy, kcal/mol (gas phase, electronic energies; best shapes found; machine-learned potential, ±0.5 kcal/mol)

NPCCCC(N)=O  0.0
NC1(O)CCCPN1  8.9
N=C(O)CCCPN  15.2
[NH3+]C1(O)CCCP[N-]1  51.4

C=C1NCC(C)=C1Cl  0.0
C=C=C(Cl)C(C)C=N  32.2
C#C[C@]1(Cl)[C@H](C)[C@@H]1N  44.8
C/C=C\NCC#CCl  48.3

O=CNC/N=C\Cl  0.0
NC/N=C(\Cl)C=O  11.7
NC/N=C(/Cl)C=O  17.8
[CH2-]/[NH+]=N/C(Cl)C=O  50.9
O=CC(Cl)N1CN1  51.6

CC1(C)NC[SiH2]O1  0.0
C=C(C)O[SiH2]CN  15.8
CC(C)=[O+][SiH-]CN  56.6

C#CC#CCN  0.0
C#C/C=C1\CN1  9.3
C=C=C=C1CN1  18.4
C#CC1=[C-]C[NH2+]1  58.8
C1=C=C[NH2+]C[C-]=1  71.5

C/N=C1/[BH2-][OH+]CC1  0.0
BC(CC=O)NC  9.4
BC(CCO)N=C  12.9
BC1CCON1C  36.1
BCC/C=[N+](\C)[O-]  43.1
[BH3-]C1C=[N+](C)OC1  51.7